Computed reactions, easiest found (gas phase, electronic energies; reactants and products apart; closed-shell steps only; machine-learned potential)

reactant: CC1CCP1C(F)(F)C#N
product: C=CCCPC(F)(F)C#N
barrier: 235 ± 9 kJ/mol
reaction energy: 38 ± 3 kJ/mol

reactant: CC1CCP1C(F)(F)C#N
product: CC1CCP1(F)=C(F)C#N
barrier: 250 ± 3 kJ/mol
reaction energy: -5 ± 3 kJ/mol

reactant: CC1CCP1C(F)(F)C#N
product: C[C@@H]1CCP(F)[C@]1(F)C#N
barrier: 251 ± 3 kJ/mol
reaction energy: -167 ± 3 kJ/mol

reactant: CC1CCP1C(F)(F)C#N
product: CC1=PCC1.N=C=C(F)F
barrier: 262 ± 3 kJ/mol
reaction energy: 250 ± 3 kJ/mol

reactant: CC1CCP1C(F)(F)C#N
product: CC(F)CC/P=C(/F)C#N
barrier: 337 ± 9 kJ/mol
reaction energy: 5 ± 3 kJ/mol

---

reactant: COC(=C=C(C)N)N=N
product: COC#CC(C)N.N#N
barrier: 80 ± 3 kJ/mol
reaction energy: -158 ± 3 kJ/mol

reactant: COC(=C=C(C)N)N=N
product: C=O.CC(N)=C=C=NN
barrier: 246 ± 3 kJ/mol
reaction energy: 56 ± 3 kJ/mol

---

reactant: COc1nnsc1C.PC1C=CC1
product: C=C1SN=N[C@@]1(OC)[C@@H]1CC[C@H]1P
barrier: 174 ± 4 kJ/mol
reaction energy: -38 ± 4 kJ/mol

reactant: COc1nnsc1C.PC1C=CC1
product: C=C1SN=N[C@@]1(OC)[C@H]1CC[C@@H]1P
barrier: 174 ± 4 kJ/mol
reaction energy: -42 ± 4 kJ/mol

reactant: COc1nnsc1C.PC1C=CC1
product: C=C1SN=N[C@@]1(OC)[C@H]1C[C@H](P)C1
barrier: 175 ± 4 kJ/mol
reaction energy: -38 ± 4 kJ/mol

reactant: COc1nnsc1C.PC1C=CC1
product: COc1nnsc1C[C@@H]1CC[C@@H]1P
barrier: 338 ± 4 kJ/mol
reaction energy: -117 ± 4 kJ/mol

---

reactant: C=C(OP)OCC(=O)PC
product: CPC(=O)C/[O+]=C(/C)O[PH-]
barrier: 166 ± 3 kJ/mol
reaction energy: 79 ± 3 kJ/mol

reactant: C=C(OP)OCC(=O)PC
product: C=C(OP)OC/C(O)=P\C
barrier: 201 ± 3 kJ/mol
reaction energy: 31 ± 3 kJ/mol

reactant: C=C(OP)OCC(=O)PC
product: C=C1OCC(PC)OPO1
barrier: 247 ± 3 kJ/mol
reaction energy: -88 ± 3 kJ/mol

reactant: C=C(OP)OCC(=O)PC
product: C=C(OP)O/C=C(/O)PC
barrier: 281 ± 3 kJ/mol
reaction energy: 43 ± 3 kJ/mol

reactant: C=C(OP)OCC(=O)PC
product: C=C=O.CPC(=O)COP
barrier: 325 ± 3 kJ/mol
reaction energy: 43 ± 3 kJ/mol

reactant: C=C(OP)OCC(=O)PC
product: C=C(OC)OP.CP=C=O
barrier: 353 ± 3 kJ/mol
reaction energy: 56 ± 3 kJ/mol

---

reactant: C[C@@H]1C[C@H](N)[C@@](C)(N)N1
product: CC(=N)[C@@H](N)C[C@@H](C)N
barrier: 237 ± 3 kJ/mol
reaction energy: 33 ± 3 kJ/mol

reactant: C[C@@H]1C[C@H](N)[C@@](C)(N)N1
product: CC1=N[C@H](C)C[C@@H]1N.N
barrier: 246 ± 3 kJ/mol
reaction energy: 31 ± 3 kJ/mol

reactant: C[C@@H]1C[C@H](N)[C@@](C)(N)N1
product: CC1=C(N)CC(C)N1.N
barrier: 284 ± 3 kJ/mol
reaction energy: 56 ± 3 kJ/mol

reactant: C[C@@H]1C[C@H](N)[C@@](C)(N)N1
product: C=CCC(N)C(C)(N)N
barrier: 293 ± 3 kJ/mol
reaction energy: 56 ± 3 kJ/mol

reactant: C[C@@H]1C[C@H](N)[C@@](C)(N)N1
product: C[C@@H]1C[C-](N)[C@@](C)(N)[NH2+]1
barrier: 331 ± 3 kJ/mol
reaction energy: 278 ± 3 kJ/mol

reactant: C[C@@H]1C[C@H](N)[C@@](C)(N)N1
product: C.C[C@@H]1C[C@H](N)C(=N)N1
barrier: 334 ± 3 kJ/mol
reaction energy: 22 ± 3 kJ/mol

reactant: C[C@@H]1C[C@H](N)[C@@](C)(N)N1
product: CC(=N)NC(C)CCN
barrier: 390 ± 3 kJ/mol
reaction energy: 15 ± 3 kJ/mol

reactant: C[C@@H]1C[C@H](N)[C@@](C)(N)N1
product: C[C@H](N)N[C@H](C)CC=N
barrier: 426 ± 3 kJ/mol
reaction energy: 67 ± 3 kJ/mol

---

reactant: C#CC(S)BN.CN/N=C(/F)Cl
product: C#CC(S)BN/C(F)=N\NC.Cl
barrier: 221 ± 4 kJ/mol
reaction energy: -15 ± 4 kJ/mol

---

reactant: C=C(F)C1=CCN1
product: C=CC(=N)C(=C)F
barrier: 125 ± 2 kJ/mol
reaction energy: -65 ± 2 kJ/mol

reactant: C=C(F)C1=CCN1
product: FC1=C2NCC2C1
barrier: 251 ± 2 kJ/mol
reaction energy: 149 ± 2 kJ/mol

reactant: C=C(F)C1=CCN1
product: C/C(F)=C1/C=CN1
barrier: 316 ± 2 kJ/mol
reaction energy: 10 ± 2 kJ/mol

reactant: C=C(F)C1=CCN1
product: C=C=C1C=CN1.F
barrier: 359 ± 2 kJ/mol
reaction energy: 128 ± 2 kJ/mol

---

reactant: CC1=C=C2BC2C[SiH2]1
product: BC1=C=C(C)[SiH2]C=C1
barrier: 128 ± 2 kJ/mol
reaction energy: -65 ± 2 kJ/mol